Loss of formaldehyde, calculated (electronic energies, gas phase; products apart; closed-shell steps only; from a machine-learned potential)

barrier, reaction energy in kcal/mol
CC(=C=C=N)N(C)CO → C/N=C(\C)C=C=N.C=O: 18.5 ± 0.6, 9.5 ± 0.6
C=CC(C)(CON)OC → C/C=C(/C)CON.C=O: 47.4 ± 0.7, 8.6 ± 0.6
CC(=C=C=N)N(C)CO → C=O.CNC(C)=C=C=N: 49.9 ± 0.6, 18.3 ± 0.6
C=C(O)C(=C=S)OC → C=C(O)C#CS.C=O: 54.5 ± 0.6, 20.5 ± 0.6
O=C(O)C(=O)OCS → C=O.O=C(O)C(=O)S: 59.5 ± 0.6, 22.3 ± 0.6
COP(=O)(OC)OCOC(F)(F)F → C=O.COP(=O)(OC)OC(F)(F)F: 65.5 ± 0.9, 19.2 ± 0.9
CCC(CC)OCSC(C)=O → C=O.CCC(CC)OC(C)=S: 78.7 ± 0.8, 22.4 ± 0.8
OC[C@H]1N[C@@H]1S → C=O.SC1CN1: 88.3 ± 0.4, 25.2 ± 0.4
CC/C(P)=C(/F)C(C)CO → C=O.CC/C(F)=C(/P)CC: 94.7 ± 0.7, 19.8 ± 0.7
CO[C@H]1N[C@@H]1CCO → C=O.CO[C@H]1N[C@@H]1C: 95.4 ± 0.6, 20.2 ± 0.6
CC(=O)N[C@H]1N[C@H]1CCO → C=O.CC(=O)N[C@H]1N[C@H]1C: 96.5 ± 0.7, 18.0 ± 0.7
C=CC[C@H]1N[C@H]1CCO → C=CC[C@H]1N[C@H]1C.C=O: 99.0 ± 0.6, 20.9 ± 0.6